Isomers by computed energy, kJ/mol (electronic energies, gas phase; best shapes found)

C=CC(=N)NC(=O)C(=O)Br  0
CC1OC(C(=O)Br)=NC1=N  8 ± 3
N=C1CCOC(C(=O)Br)=N1  20 ± 3
C=CC(=N)/N=C(/O)C(=O)Br  65 ± 3
C=CC(=N)OC(=N)C(=O)Br  74 ± 3

C[C@H](N)[C@H]1C=C(N)CC1  0
CC[C@@H](N)C#C[C@H](C)N  140 ± 3
CCC(N)=C=[C-]C(C)[NH3+]  377 ± 3

C=CC(=C)C#C/C(F)=C1/CS1  0
CC1C=C1C#C/C(F)=C1/CS1  136 ± 3
CC1C=C1C=C=C(F)C1=CS1  239 ± 3

CC1OCC(=O)S1  0
O=C1COCCS1  26 ± 2
C=CSC(=O)CO  58 ± 2
C=CS/C(O)=C\O  129 ± 2
C=CSC1(O)CO1  177 ± 2
OC[C@@]12OC[C@@H]1S2  178 ± 2
C/C=[S+]\C([O-])=C/O  223 ± 9

C[C@@H]1N[C@@H]1C(=O)O  0
CC1CC(=O)ON1  74 ± 2
CC1C=C(O)ON1  176 ± 2
CC(C=C=O)NO  199 ± 2

N#C/C=C\C=C(F)F  0
N#CC1C=CC1(F)F  41 ± 2
N#C[C@@]12C[C@@H]1C2(F)F  117 ± 2
N#CC(F)C1(F)C=C1  169 ± 2